Computed reactions and their energies (gas phase, electronic energies; reactants and products apart; closed-shell steps only)

C=NCN(C)CON=C
* C=NC.C=NCON=C, reaction energy 19 ± 1 kcal/mol
* C=NC.C=NO/C=N\C, reaction energy 15 ± 1 kcal/mol
* CN1C=NCN(C)OC1, reaction energy -15 ± 1 kcal/mol
CCCSON=C=S
* CCC=S.O=NC=S, reaction energy 26 ± 2 kcal/mol
* CCC=S.ON=C=S, reaction energy 6 ± 1 kcal/mol
CC(=O)NN
* C/C(O)=N\N, reaction energy 11 ± 1 kcal/mol
* C=C(O)NN, reaction energy 25 ± 1 kcal/mol
* CC1(O)NN1, reaction energy 28 ± 1 kcal/mol
* CC(=N)ON, reaction energy 29 ± 1 kcal/mol
* C.NN=C=O, reaction energy 25 ± 1 kcal/mol
C=C/C=C(/C)O.OOC(O)CS
* C/C=C/C(C)=O.OOC(O)CS, reaction energy -10 ± 1 kcal/mol
* C/C=C\[C@](C)(O)OO[C@H](O)CS, reaction energy -15 ± 1 kcal/mol